Isomers by computed energy, kcal/mol (gas phase, electronic energies; best shapes found; from a machine-learned potential, ±0.5 kcal/mol)

C/C=C\OC(=O)OC  0
C=CCOC(=O)OC  3
COC(=O)OC1CC1  10
COC1(O)CC=CO1  11
COC1(O)C=CCO1  13
C=C1COC1(O)OC  33

---

C#CCOC(=O)OCC(=O)OC  0
C=C=COC(=O)OCC(=O)OC  3
C#CCOC(=O)O/C=C(/O)OC  31
COC(=O)COC1OC=C=CO1  49
COC(=O)COC1(O)C=C=CO1  54

---

F/C=C1/CCPS1  0
FC1PCCC1=S  14
FC=C=CCPS  34

---

N=C1CCC=C1CO  0
NC1=CCC=C1CO  4
CC/C=C(\C#N)CO  6
NC1=C(CO)C=CC1  6
N#CCC/C=C/CO  8
N=C1CCCC12CO2  18